Calculated reactions (gas phase, no zero-point energy; relative to separate molecules; closed-shell steps only)

O=C1C=N[C:1]1=[S:2].[O-]/C=[CH:3]/O[S+]=[O:4] → O=C[C@@H:3]1OS[O:4][S:2][C@@:1]12N=CC2=O ([4+2] cycloaddition): formed C1–C3, S2–O4; barrier 142 ± 9 kJ/mol

ClCOC1CC(=[CH2:1])N1[SH:2] → ClCOC1CC([CH3:1])=[N+]1[S-:2] ([1,4] hydrogen shift): broken S2–H3; formed C1–H3; barrier 129 ± 3 kJ/mol

S[N:3]1C(OCCl)C[C:2]1=[CH2:1] → S[NH:3]C(C[C:2]#[CH:1])OCCl (rearrangement): broken C1–H4, C2–N3; formed N3–H4; barrier 408 ± 3 kJ/mol

CC[C:1]1(C)C=C(O)[C:2]1=O → CC/[C:1](C)=C\C(O)=[C:2]=O (ring opening): broken C1–C2; barrier 157 ± 2 kJ/mol

C[CH2:1][C:2]1(C)[CH:3]=C(O)[C:4]1=O → C/[CH:1]=[C:2](/C)[CH2:3]C(O)=[C:4]=O (rearrangement): broken C1–H5, C2–C4; formed C3–H5; barrier 303 ± 2 kJ/mol

CCC1(C)C(=O)C([OH:2])=[CH:1]1 → CCC1(C)C(=O)C(=[O:2])[CH2:1]1 (rearrangement): broken O2–H3; formed C1–H3; barrier 313 ± 2 kJ/mol

CC[C:1]1([CH3:2])[CH:3]=C(O)[C:4]1=O → CC[C:1](=[CH2:2])[CH2:3]C(O)=[C:4]=O (rearrangement): broken C1–C4, C2–H5; formed C3–H5; barrier 317 ± 9 kJ/mol

CCC1(C)C=[C:1]([OH:2])[C:3]1=O → CCC(C)(C=[C:1]=[O:2])[CH:3]=O (rearrangement): broken C1–C3, O2–H4; formed C3–H4; barrier 326 ± 2 kJ/mol

N[C:1]1(C#C[OH:2])CCC[NH:3]1 → N[C:1](=C=C=[O:2])CCC[NH2:3] (rearrangement): broken C1–N3, O2–H4; formed N3–H4; barrier 131 ± 3 kJ/mol

NC1(C#C[OH:1])CCC[NH:2]1 → NC1(C#C[O-:1])CCC[NH2+:2]1 ([1,5] hydrogen shift): broken O1–H3; formed N2–H3; barrier 170 ± 3 kJ/mol

OC#C[C:2]1([NH2:1])CCC[NH:3]1 → OC#C[C:2](CCC[NH2:3])=[NH:1] (rearrangement): broken N1–H4, C2–N3; formed N3–H4; barrier 213 ± 3 kJ/mol

OC#C[C:2]1([NH2:1])CCC[NH:3]1 → OC#C[C:2]1=[N:3]CCC1.[NH3:1] (loss of ammonia): broken N1–C2, N3–H4; formed N1–H4; barrier 238 ± 3 kJ/mol

NC1([C:1]#C[OH:2])CCCN1 → NC1([CH:1]=C=[O:2])CCCN1 (rearrangement): broken O2–H3; formed C1–H3; barrier 264 ± 3 kJ/mol

CC[C@@H]1C[O:1][N:2]([CH3:3])[C@@](C)(N)O1 → CC[C@H](C[OH:1])O[C@](C)(N)[N:2]=[CH2:3] (rearrangement): broken O1–N2, C3–H4; formed O1–H4; barrier 276 ± 3 kJ/mol

CO[C@@H:1]1[S:2]S[C@:3](C)(O)[S:4]1 → CO[CH:1]=[S:4].C[C:3](O)=S=[S:2] (retro-[3+2] cycloaddition): broken C1–S2, C3–S4; barrier 93 ± 3 kJ/mol

CO[C@@H]1S[S:1][C@:2](C)([OH:3])S1 → COC(S[SH:1])S[C:2](C)=[O:3] (rearrangement): broken S1–C2, O3–H4; formed S1–H4; barrier 128 ± 3 kJ/mol

CO[C@H]1SS[C@:1](O)([CH3:2])[S:3]1 → COC(SS[C:1](O)=[CH2:2])[SH:3] (rearrangement): broken C1–S3, C2–H4; formed S3–H4; barrier 203 ± 3 kJ/mol

C[C@]1(O)S[C@@H:2]([O:1]C)[S:3][S:4]1 → CC(O)(S[CH:2]=[S:3])[S:4][O:1]C (rearrangement): broken O1–C2, S3–S4; formed O1–S4; barrier 306 ± 9 kJ/mol

CO[C@@H]1SS[C@:1]([CH3:2])([OH:3])S1 → COC1SS[C:1](=[O:3])S1.[CH4:2] (loss of methane): broken C1–C2, O3–H4; formed C2–H4; barrier 359 ± 3 kJ/mol